Computed barriers and reaction energies (gas phase, electronic energies; products apart; ±0.03 eV)

C[C@]1(C(F)=S)C[C@@:1](C)([OH:2])[O:3]1 → CC(C[C:1](C)=[O:2])(C(F)=S)[OH:3] (rearrangement): broken C1-O3, O2-H4; formed O3-H4; activation energy 1.77 eV   reaction energy -0.53 eV

C[C@]1(C(F)=S)C[C@@:2]([CH3:1])([OH:3])O1 → CC1(C(F)=S)C[C:2](=[O:3])O1.[CH4:1] (loss of methane): broken C1-C2, O3-H4; formed C1-H4; activation energy 3.77 eV   reaction energy 0.03 eV

---

CN(P)[C:1]1([OH:2])NN[C:3]1=C=O → CN(P)[C:1](NN[CH:3]=C=O)=[O:2] (rearrangement): broken C1-C3, O2-H4; formed C3-H4; activation energy 1.22 eV   reaction energy -1.71 eV

O=[C:2]=C1NNC1(O)N(P)[CH3:1] → [O-]/[CH:2]=C1\NNC1(O)[N+](P)=[CH2:1] ([1,5] hydrogen shift): broken C1-H3; formed C2-H3; activation energy 1.83 eV   reaction energy 1.36 eV

---

C=C/[C:1](CC)=C(/[SiH3])[O:2][CH2:3][NH2:4] → C=C[CH:1](CC)C([SiH3])=[O:2].[CH2:3]=[NH:4] (fragmentation): broken O2-C3, N4-H5; formed C1-H5; activation energy 1.78 eV   reaction energy 0.70 eV

CC/C(C=[CH2:1])=C(\[SiH3])[O:2][CH2:3]N → CC/C(=C/[CH2:1][CH2:3]N)C([SiH3])=[O:2] ([1,5] shift of a group): broken O2-C3; formed C1-C3; activation energy 1.89 eV   reaction energy -0.37 eV

CC/C(=C(\[SiH3])O[CH2:3]N)[CH:2]=[CH2:1] → CCC1=C([SiH3])O[C@H:3](N)[C@@H:2]1[CH3:1] (rearrangement): broken C3-H4; formed C1-H4, C2-C3; activation energy 3.77 eV   reaction energy -0.99 eV